Calculated start, saddle point and product (gas phase, no zero-point energy; machine-learned potential, ±0.03 eV)

CC=C=C(Cl)C(C)(C)N → C=CC#CC(C)(C)N.Cl (loss of hydrogen chloride)

Start (Å)
C 1.8 -2.6 1.2
C 2.0 -1.4 0.4
C 1.0 -0.8 -0.3
C 0.1 -0.2 -1.0
Cl -0.1 -0.6 -2.6
C -0.9 0.9 -0.4
C -0.6 1.0 1.1
C -0.6 2.2 -1.1
N -2.3 0.5 -0.6
H 2.5 -3.4 0.8
H 0.8 -3.0 1.1
H 2.0 -2.5 2.2
H 3.0 -0.9 0.4
H -1.3 1.8 1.5
H 0.4 1.4 1.3
H -0.8 0.1 1.6
H -0.8 2.1 -2.2
H 0.4 2.5 -1.0
H -1.3 2.9 -0.7
H -2.5 -0.4 -0.1
H -2.5 0.4 -1.6

Saddle point (Å), 2.21 eV above the start
C 1.4 -3.0 -0.1
C 2.1 -1.7 0.2
C 1.4 -0.6 0.5
C 0.4 0.1 0.2
Cl -0.5 -1.4 -2.0
C -0.7 1.1 0.1
C -0.5 1.9 1.4
C -0.5 2.0 -1.1
N -2.0 0.5 0.2
H 2.0 -3.8 -0.3
H 0.8 -2.6 -1.0
H 0.6 -3.2 0.6
H 3.1 -1.6 -0.1
H -1.3 2.7 1.4
H 0.5 2.4 1.4
H -0.6 1.3 2.3
H -0.7 1.3 -2.0
H 0.4 2.4 -1.1
H -1.3 2.7 -1.1
H -2.2 -0.0 1.0
H -2.1 -0.1 -0.6

Product (Å), 0.53 eV from the start
C 1.8 -3.2 0.4
C 2.1 -1.9 0.2
C 1.2 -0.9 0.2
C 0.4 0.0 0.2
Cl -1.0 -1.9 -2.5
C -0.6 1.1 0.2
C -0.5 1.9 1.4
C -0.5 2.0 -1.1
N -2.0 0.6 0.1
H 2.5 -4.0 0.4
H -0.2 -1.4 -1.5
H 0.7 -3.5 0.6
H 3.2 -1.7 0.0
H -1.2 2.7 1.4
H 0.5 2.4 1.5
H -0.6 1.3 2.3
H -0.6 1.4 -2.0
H 0.5 2.4 -1.1
H -1.2 2.8 -1.1
H -2.2 -0.0 0.9
H -2.2 0.0 -0.7

Changing bonds at start, saddle and product (Å; atoms numbered as listed): C1–H11 1.09, 1.18, 3.30; C4–Cl5 1.76, 2.75, 3.50; Cl5–H11 4.53, 1.97, 1.29